Easiest reactions found, calculated (gas phase, electronic energies; reactants and products apart; closed-shell steps only; from a machine-learned potential)

**C=C(O)C1=NSC(C)CC1=O**

| product | barrier (kcal/mol) | reaction energy (kcal/mol) | kind |
|---|---|---|---|
| C[C@@H]1CC(=O)[C@@]2(CC2=O)NS1 | 39.5 ± 0.8 | 27.9 ± 0.8 |  |
| C[C@@H]1C[C@@]2(O)CC(=O)C2=NS1 | 56.3 ± 0.8 | 18.3 ± 0.8 |  |
| CC(=O)C1=NSC(C)CC1=O | 65.3 ± 0.8 | -4.8 ± 0.8 | [1,3] hydrogen shift |
| C=C=O.CC1CC(O)=C=NS1 | 68.0 ± 0.8 | 69.3 ± 0.8 | loss of ketene |

---

**C=NC(F)/C(O)=C(\OS)[SiH2]S**

| product | barrier (kcal/mol) | reaction energy (kcal/mol) | kind |
|---|---|---|---|
| C=NC(F)/C(O)=C\OS.[SiH2]=S | 48.4 ± 0.8 | 29.7 ± 0.8 |  |
| C=N[C@@H](F)[C@@H](O)[C@@]1([SiH2]S)OS1 | 55.2 ± 0.8 | -0.4 ± 0.8 |  |
| C=N[C@@H](F)C(=O)[C@@H](OS)[SiH2]S | 58.8 ± 0.8 | -4.4 ± 0.8 | [1,3] hydrogen shift |

---

**CC(=[SH+])C[N+](=O)[O-]**

| product | barrier (kcal/mol) | reaction energy (kcal/mol) | kind |
|---|---|---|---|
| CC(=S)C[N+](=O)O | 2.3 ± 0.5 | 1.9 ± 0.5 | [1,5] hydrogen shift |
| CC(=[SH+])/C=[N+](/[O-])O | 41.8 ± 0.5 | -7.8 ± 0.5 | [1,3] hydrogen shift |
| CC1(S)CO[N+]1=O | 52.6 ± 0.5 | 6.7 ± 0.5 |  |

---

**CC1[BH-]2C=[N+]21.OP1CC=C1Cl**

| product | barrier (kcal/mol) | reaction energy (kcal/mol) | kind |
|---|---|---|---|
| CC1=[N+]2[BH-]1C2C1CP(O)C1Cl | 13.9 ± 0.8 | -31.3 ± 0.8 | addition |
| CC1[B-]2=C[N+]21C1CP(O)C1Cl | 43.8 ± 0.8 | 11.0 ± 0.8 | addition |

---

**CN1C=C1SN.P/C=C(\Cl)CS**

| product | barrier (kcal/mol) | reaction energy (kcal/mol) | kind |
|---|---|---|---|
| CN1[C@@H](SN)[C@@H]1SC/C(Cl)=C/P | 25.4 ± 0.8 | -59.6 ± 0.8 | addition |

---

**C=C(OCCC)C(=S)CC**

| product | barrier (kcal/mol) | reaction energy (kcal/mol) | kind |
|---|---|---|---|
| C=CC.CCC(=S)C(C)=O | 48.9 ± 0.7 | 6.6 ± 0.7 | loss of propene |
| C=C.C=C(C=S)OCCC | 78.0 ± 2.1 | 29.0 ± 0.7 | loss of ethylene |

---

**C/N=C(/C=C=S)C(F)N(C)C**

| product | barrier (kcal/mol) | reaction energy (kcal/mol) | kind |
|---|---|---|---|
| CN1C(=S)C=C1C(F)N(C)C | 26.1 ± 0.8 | 6.0 ± 0.8 | ring closure (ring of 4) |

---

**CCONCNC**

| product | barrier (kcal/mol) | reaction energy (kcal/mol) | kind |
|---|---|---|---|
| C=NOCC.CN | 53.5 ± 0.5 | 9.3 ± 0.5 | loss of methylamine |
| CCO.CNC=N | 61.2 ± 0.5 | -31.7 ± 0.5 | loss of ethanol |